Isomers, calculated energies in kcal/mol (gas phase, no zero-point energy; best shapes found; from a machine-learned potential)

isomer,energy
CC(=O)[C@H]1C=N[C@H](S)CC1,0.0
CC(=O)[C@H]1C=N[C@@H](S)[C@H]1C,0.7 ± 0.7
CC(=O)C(C=N)C/C=C/S,15.2 ± 0.7
C=CC(S)N/C=C/C(C)=O,16.4 ± 0.7

isomer,energy
C=C1COCNN1C,0.0
C=NN(C)C(=C)CO,4.6 ± 0.6
C=N/[N+](C)=C(\C)C[O-],51.3 ± 0.6

isomer,energy
C=CC1C=NCCC1,0.0
C=C[C@H]1C=NC[C@H]1C,0.1 ± 0.6
C=C/C=C/NCC=C,18.4 ± 0.6
C=CC/C=N/CC=C,20.5 ± 0.6
C=C[C@H]1N[C@@H]1/C=C/C,26.1 ± 0.6
C=C[C@H]1N[C@H]1/C=C\C,28.8 ± 0.6

isomer,energy
CCC/C(Cl)=C(\C)CC,0.0
C/C=C(\C)C(Cl)CCC,0.1 ± 0.6
C/C=C(/C)C(Cl)CCC,0.5 ± 0.6
C=C[C@H](C)[C@@H](Cl)CCC,3.4 ± 0.6
CCCC(Cl)C1(C)CC1,6.4 ± 0.6

isomer,energy
CC(=O)CC1=CC(OC(C)=O)=[NH+]C1=O,0.0
C=C1C/C(=[O+]/C(C)=O)N=C1OC(C)=O,11.6 ± 1.0
CC(=O)CC1=C/C(=[O+]/C(C)=O)N=C1O,18.9 ± 1.0

isomer,energy
C=NNC1=C(C#N)N=CCC1,0.0
C=NNC1CC=CN=C1C#N,10.9 ± 0.8
N#C[C@]12N=C[C@@H]3C[C@H]1NN2C3,11.2 ± 0.8
C=NN[C@H]1C=CC=N[C@@H]1C#N,12.7 ± 0.8
C=NN[C@H]1C=CC=N[C@H]1C#N,12.9 ± 0.8
C=N[N-]C1CCC=[N+]=C1C#N,50.5 ± 2.1